[R]COC(=O)OC with phosphine: calculated barriers against R (gas phase, electronic energies; reactants and products apart; closed-shell steps only; lowest routes found; machine-learned potential)

R = silyl: COC(=O)OC[SiH3].P → COC=O.[SiH3]COP

| R | barrier (kcal/mol) | reaction energy (kcal/mol) |
|---|---|---|
| cyclobutyl | 74.3 ± 0.8 | 3.5 ± 0.8 |
| silyl | 74.8 ± 0.6 | 4.4 ± 0.6 |
| 4-pyridyl | 75.1 ± 0.9 | 3.0 ± 0.9 |
| H | 75.9 ± 0.6 | 3.6 ± 0.5 |
| tert-butyl | 76.1 ± 0.8 | 3.0 ± 0.8 |
| 4-fluorophenyl | 76.8 ± 1.0 | 3.5 ± 1.0 |
| 2-thienyl | 77.2 ± 0.9 | 4.6 ± 0.8 |
| methoxycarbonyl | 77.8 ± 0.8 | 4.5 ± 0.8 |